Computed reactant, transition state and product (gas phase, electronic energies; ±0.7 kcal/mol)

CC1(C(=O)Cl)OC=NO1 → CC(=O)C(=O)Cl.N=C=O (loss of isocyanic acid)

Reactant (Å):
C -1.2 -0.1 1.1
C -0.1 0.1 0.1
O 0.3 1.4 0.1
N 0.6 1.7 -1.3
C 0.1 0.8 -1.9
O -0.5 -0.2 -1.2
O 2.2 -0.4 0.9
C 1.2 -0.8 0.4
Cl 0.9 -2.5 0.1
H -1.5 -1.2 1.1
H -2.0 0.5 0.9
H -0.8 0.2 2.1
H 0.0 0.7 -3.0

Transition state (Å), 44.5 kcal/mol above it:
C -1.3 -0.2 1.2
C -0.1 0.3 0.6
O 0.1 1.5 0.3
N 0.8 1.7 -1.5
C 0.3 0.6 -2.0
O -0.3 -0.4 -1.7
O 2.3 -0.3 0.2
C 1.2 -0.7 0.5
Cl 0.8 -2.4 0.8
H -1.7 -1.1 0.7
H -2.0 0.6 1.1
H -1.1 -0.5 2.2
H 0.6 1.0 -3.0

Product (Å), at -38.9 kcal/mol:
C -1.3 -0.4 1.4
C -0.1 0.2 0.9
O 0.2 1.4 0.8
N 0.7 1.5 -2.8
C -0.1 0.7 -2.3
O -0.9 -0.1 -1.9
O 1.9 -0.4 -0.3
C 1.1 -0.7 0.4
Cl 1.1 -2.3 1.2
H -1.7 -1.1 0.6
H -2.1 0.4 1.5
H -1.2 -0.9 2.3
H 1.6 1.8 -2.4

Changing bonds at start, saddle and product (Å; atoms numbered as listed): C2-O6 1.42, 2.33, 2.96; O3-N4 1.43, 1.93, 3.68; C5-H13 1.08, 1.15, 1.94; N4-H13 2.08, 1.68, 1.01


C=C=C=C(F)CC1SC1=C → C=C=C=C(F)C/C=C1\CS1 ([1,3] shift of a group)

Reactant (Å):
C -4.0 1.1 1.4
C -2.9 1.0 0.7
C -1.9 1.0 0.0
C -0.7 0.9 -0.6
F -0.7 1.2 -1.9
C 0.6 0.5 -0.1
C 1.0 -0.8 -0.7
S 1.9 -0.8 -2.3
C 2.4 -1.2 -0.7
C 3.5 -1.6 0.0
H -4.9 1.4 1.0
H -4.0 0.8 2.5
H 1.3 1.2 -0.4
H 0.5 0.4 1.0
H 0.3 -1.7 -0.6
H 3.3 -1.7 1.1
H 4.5 -1.7 -0.4

Transition state (Å), 37.7 kcal/mol above it:
C -3.6 2.1 1.7
C -2.6 1.6 1.0
C -1.6 1.1 0.4
C -0.5 0.6 -0.1
F -0.1 1.1 -1.3
C 0.5 -0.4 0.4
C 0.8 -1.5 -0.5
S 1.8 -2.4 -2.8
C 1.9 -1.6 -1.3
C 3.1 -0.9 -1.0
H -4.2 2.8 1.2
H -3.9 1.7 2.6
H 1.4 0.1 0.7
H 0.0 -0.8 1.4
H -0.0 -2.2 -0.7
H 3.2 0.0 -0.5
H 4.0 -1.3 -1.4

Product (Å), at 0.7 kcal/mol:
C -3.6 1.8 2.0
C -2.5 1.4 1.4
C -1.4 1.1 0.8
C -0.3 0.8 0.2
F 0.2 1.5 -0.8
C 0.6 -0.4 0.6
C 0.6 -1.4 -0.6
S 2.2 -2.3 -2.9
C 1.6 -1.5 -1.4
C 2.9 -0.9 -1.8
H -4.2 2.7 1.6
H -4.0 1.2 2.8
H 1.6 -0.0 0.7
H 0.2 -0.8 1.5
H -0.3 -2.0 -0.7
H 3.0 0.0 -2.3
H 3.8 -1.3 -1.2

Bond lengths, start to saddle to product (Å; atoms in order): C7-S8 1.85, 2.68, 2.91; S8-C10 2.92, 2.63, 1.85